Computed activation energies (gas phase, no zero-point energy; relative to the pair in contact)

From COCS.[Br-]

| product | barrier (kJ/mol) |
|---|---|
| COCBr.[SH-] | 143 ± 1 |
| C=O.CBr.[SH-] | 184 ± 2 |


From COCS(C)(=O)=O.[F-]

| product | barrier (kJ/mol) |
|---|---|
| C=S(=O)([O-])COC.F | 32 ± 2 |
| COCF.CS(=O)[O-] | 233 ± 2 |
| CF.COCS(=O)[O-] | 270 ± 3 |
| CF.CS(=O)(=O)C[O-] | 282 ± 2 |


From COCc1ccccc1.[Br-]

| product | barrier (kJ/mol) |
|---|---|
| CBr.[O-]Cc1ccccc1 | 203 ± 3 |
| C=C1C=CC=CC1CO.[Br-] | 329 ± 3 |


From COC[N+](=O)[O-].O=P([O-])(O)O

| product | barrier (kJ/mol) |
|---|---|
| COCOP(=O)(O)O.O=N[O-] | 121 ± 3 |
| COCOP(=O)([O-])O.O=[NH+][O-] | 126 ± 3 |
| COCN=O.O=P([O-])(O)OO | 376 ± 4 |


From COCCc1ccccc1.[Cl-]

| product | barrier (kJ/mol) |
|---|---|
| CCl.[O-]CCc1ccccc1 | 161 ± 3 |


From COC.[N-]=[N+]=[N-]

| product | barrier (kJ/mol) |
|---|---|
| CN=[N+]=[N-].C[O-] | 180 ± 2 |
| CCO.[N-]=[N+]=[N-] | 340 ± 9 |
| COC[NH-].N#N | 351 ± 2 |


From CCOC.O=[N+]=O

| product | barrier (kJ/mol) |
|---|---|
| CCO[N+](=O)OC | 117 ± 2 |
| C=C.CO[N+](=O)O | 126 ± 2 |


From COCC(C)=O.O=[N+]=O

| product | barrier (kJ/mol) |
|---|---|
| C/[O+]=C(/C)CO[N+](=O)[O-] | 179 ± 3 |
| C=C(C[OH+]C)O[N+](=O)[O-] | 202 ± 3 |


From COCC=O.[N-]=[N+]=[N-]

| product | barrier (kJ/mol) |
|---|---|
| COCC1N=N[N-]O1 | 90 ± 2 |
| COCC1[N-]N=NO1 | 102 ± 2 |
| COC/C([O-])=N\[NH+]=[N-] | 246 ± 3 |
| C=O.CC=O.[N-]=[N+]=[N-] | 262 ± 3 |


From C=[O+]C.COCc1ccc(OC)cc1

| product | barrier (kJ/mol) |
|---|---|
| C=O.COc1ccc(C[O+](C)C)cc1 | 26 ± 2 |


From COCc1ccc(OC)cc1.[Cl-]

| product | barrier (kJ/mol) |
|---|---|
| CCl.COc1ccc(C[O-])cc1 | 158 ± 4 |


From COCc1ccncc1.[OH-]

| product | barrier (kJ/mol) |
|---|---|
| COCC1=C=C[N-]C=C1.O | 34 ± 3 |
| COCC1=C[CH-]N=CC1O | 66 ± 3 |
| COCc1c[c-]ncc1.O | 71 ± 3 |